Isomers by computed energy, kJ/mol (gas phase, no zero-point energy; best shapes found)

C/N=C/C(=N\N)C(=S)N=N  0
CN/C=C(\N=N)C(=S)N=N  10 ± 3
C/N=C/C(N=N)=C(\S)N=N  81 ± 3
C/N=C/C(=N\N)C12NN1S2  142 ± 3
CN1SC2=NNC1/C2=N\N  215 ± 3

C=C(N)N(CO)/C(C)=C/CO  0
C=C([NH-])/[N+](CO)=C(/C)CCO  94 ± 3
C=C([NH-])[NH+](CO)/C(C)=C/CO  156 ± 3

C=C1OCC(CC2=NC2)=C1F  0
C#C/C(F)=C1\COC2(CN2)C1  55 ± 3
C=C=C(F)/C(=C/O)CC1=NC1  105 ± 3
C=C(CC1=NC1)C(F)=C=CO  109 ± 3
C#C/C(F)=C(\CO)CC1=NC1  122 ± 3
FC1=C=COCC1CC1=NC1  168 ± 3
C#C[C@H](F)[C@]1(CC2=NC2)CO1  183 ± 3
C=C=C(F)C1(CC2=NC2)CO1  183 ± 3

C#CC(C)C(=O)CC  0
C#CC(C)/C(O)=C/C  43 ± 1
C=C[C@]1(O)C(=C)[C@@H]1C  87 ± 1

C=C(C)/N=C(/N)CC  0
CC1C(N)=NC1(C)C  10 ± 2
C/C=C(\N)N=C(C)C  19 ± 2

Cc1nccnc1CN=S  0
C=C1C(C)=NC=CN1N=S  85 ± 9
C=C1C2CN2C=CN1N=S  198 ± 9